Calculated reactions, lowest barriers found (electronic energies, gas phase; ±0.6 kcal/mol)

Start: C=CCC#CC#CN

| product | reaction energy (kcal/mol) | barrier (kcal/mol) | kind |
|---|---|---|---|
| C=CCC1=C=C1[C]N | 45 | 55 | ring closure (ring of 3) |
| C=C/C=C\C#C[C]N | 9 | 63 | [1,2] hydrogen shift |
| N[C]C#C[C@]12C[C@H]1C2 | 36 | 64 |  |
| C=CCC=C=C=C=N | -1 | 75 | [1,5] hydrogen shift |
| C=C1CC1=C=C=CN | 17 | 92 |  |